Computed reactions and barriers (electronic energies, gas phase; products apart; closed-shell steps only)

C=C[CH:1](SC#N)S(C)(=O)=[O:2] → C=C[C:1](SC#N)=S(C)(=O)[OH:2] ([1,3] hydrogen shift): broken C1–H3; formed O2–H3; activation energy 231 ± 3 kJ/mol; reaction energy 142 ± 3 kJ/mol

C=CC(SC#N)S(=O)([CH3:1])=[O:2] → C=CC(SC#N)S(=O)(=[CH2:1])[OH:2] ([1,3] hydrogen shift): broken C1–H3; formed O2–H3; activation energy 268 ± 3 kJ/mol; reaction energy 192 ± 3 kJ/mol

CS(=O)(=O)[CH:2](C=[CH2:1])SC#N → CS(=O)(=O)/[C:2](=C\[CH3:1])SC#N (rearrangement): broken C2–H3; formed C1–H3; activation energy 284 ± 3 kJ/mol; reaction energy -5 ± 3 kJ/mol

C=CC(S[C:1]#[N:2])S(=O)([CH3:3])=[O:4] → C=CC1S[C:1](=[NH:2])[O:4]S1(=O)=[CH2:3] (rearrangement): broken C3–H5; formed C1–O4, N2–H5; activation energy 361 ± 3 kJ/mol; reaction energy 169 ± 3 kJ/mol

* * *

Cl[CH:2](C=[CH2:1])[S:3]C#[N:4] → Cl/[CH:2]=C/[CH2:1][N:4]=C=[S:3] ([3,3] sigmatropic shift): broken C2–S3; formed C1–N4; activation energy 101 ± 2 kJ/mol; reaction energy -22 ± 2 kJ/mol

Cl[CH:2](C=[CH2:1])[S:3]C#[N:4] → Cl/[CH:2]=C\[CH2:1][N:4]=C=[S:3] ([3,3] sigmatropic shift): broken C2–S3; formed C1–N4; activation energy 105 ± 2 kJ/mol; reaction energy -23 ± 2 kJ/mol

N#C[S:3][CH:2](Cl)C=[CH2:1] → N#C[S:3][CH2:1]/C=[CH:2]\Cl ([1,3] shift of a group): broken C2–S3; formed C1–S3; activation energy 204 ± 9 kJ/mol; reaction energy -14 ± 2 kJ/mol

C=[CH:1][CH:2](Cl)[S:3]C#[N:4] → C(=[S:3])=[NH:4].C=[C:1]=[CH:2]Cl (fragmentation): broken C1–H5, C2–S3; formed N4–H5; activation energy 239 ± 2 kJ/mol; reaction energy 113 ± 2 kJ/mol